Computed reactions, easiest found (gas phase, electronic energies; reactants and products apart; closed-shell steps only; from a machine-learned potential)

reactant: CC1=C[SiH2]NCC1
product: CC1=C[SiH2][NH2+]C[CH-]1
barrier: 61.5 ± 0.5 kcal/mol
reaction energy: 42.2 ± 0.5 kcal/mol

reactant: CC1=C[SiH2]NCC1
product: C=C(C)CCN=[SiH2]
barrier: 81.8 ± 0.6 kcal/mol
reaction energy: 48.2 ± 0.5 kcal/mol

reactant: CC1=C[SiH2]NCC1
product: C/C(=C/[SiH3])CC=N
barrier: 87.2 ± 0.5 kcal/mol
reaction energy: 34.8 ± 0.5 kcal/mol

reactant: CC1=C[SiH2]NCC1
product: C=N[SiH2]C=C(C)C
barrier: 106.0 ± 0.5 kcal/mol
reaction energy: 20.4 ± 0.5 kcal/mol

reactant: C=C1OCOC(F)=C1C
product: C=C=C(C)C(=O)F.C=O
barrier: 42.8 ± 0.6 kcal/mol
reaction energy: 21.6 ± 0.6 kcal/mol

reactant: COC1=CCP1.OC(=S)N1CO1
product: COC1(SC(=O)N2CO2)CCP1
barrier: 15.5 ± 0.8 kcal/mol
reaction energy: -23.8 ± 0.8 kcal/mol

reactant: COC1=CCP1.OC(=S)N1CO1
product: COC1(N2CO2)CCP1.O=C=S
barrier: 18.6 ± 0.9 kcal/mol
reaction energy: -33.7 ± 0.8 kcal/mol

reactant: CC1C=CN1CN(C)F
product: C/C=C/C=N/CN(C)F
barrier: 26.6 ± 0.6 kcal/mol
reaction energy: -20.1 ± 0.6 kcal/mol

reactant: CC1C=CN1CN(C)F
product: C=NCN1C=CC1C.F
barrier: 47.1 ± 0.6 kcal/mol
reaction energy: -28.9 ± 0.6 kcal/mol

reactant: CC1C=CN1CN(C)F
product: C/N=C/N1C=CC1C.F
barrier: 48.2 ± 0.6 kcal/mol
reaction energy: -40.3 ± 0.6 kcal/mol

reactant: CCC(Br)C(=O)Br
product: Br.CCC(Br)=C=O
barrier: 44.4 ± 0.5 kcal/mol
reaction energy: 33.0 ± 0.5 kcal/mol

reactant: CCC(Br)C(=O)Br
product: Br.C/C=C/C(=O)Br
barrier: 59.9 ± 0.5 kcal/mol
reaction energy: 14.9 ± 0.5 kcal/mol

reactant: CCC(Br)C(=O)Br
product: C=C.O/C(Br)=C/Br
barrier: 66.9 ± 0.5 kcal/mol
reaction energy: 48.7 ± 0.5 kcal/mol

reactant: CCC(Br)C(=O)Br
product: CC(CBr)C(=O)Br
barrier: 75.7 ± 0.5 kcal/mol
reaction energy: -2.4 ± 0.5 kcal/mol

reactant: CCC(Br)C(=O)Br
product: CC/C(Br)=C(\O)Br
barrier: 77.2 ± 0.5 kcal/mol
reaction energy: 19.0 ± 0.5 kcal/mol

reactant: CCC(Br)C(=O)Br
product: CC/C(Br)=C(/O)Br
barrier: 79.5 ± 0.5 kcal/mol
reaction energy: 16.1 ± 0.5 kcal/mol

reactant: COC#CC(C)C(O)O
product: CC=C=COC.O=CO
barrier: 40.3 ± 0.4 kcal/mol
reaction energy: -5.2 ± 0.4 kcal/mol

reactant: COC#CC(C)C(O)O
product: COC#CC(C)C=O.O
barrier: 47.4 ± 0.4 kcal/mol
reaction energy: 12.3 ± 0.4 kcal/mol

reactant: COC#CC(C)C(O)O
product: COC#C/C(C)=C/O.O
barrier: 71.0 ± 0.4 kcal/mol
reaction energy: 16.6 ± 0.4 kcal/mol

reactant: C=NN(C)SN.O=C1[C@H]2N=N[C@@H]12
product: C=NN(C)S[NH2+]C1N=NC=C1[O-]
barrier: 3.9 ± 0.9 kcal/mol
reaction energy: -43.8 ± 0.9 kcal/mol

reactant: COC(C#N)/C=C\O
product: CO.N#C/C=C\C=O
barrier: 35.0 ± 0.6 kcal/mol
reaction energy: 7.9 ± 0.6 kcal/mol

reactant: COC(C#N)/C=C\O
product: C#N.CO/C=C/C=O
barrier: 37.0 ± 0.6 kcal/mol
reaction energy: 11.4 ± 0.6 kcal/mol

reactant: COC(C#N)/C=C\O
product: CO[C@@H]1C(=N)[C@@H]1C=O
barrier: 56.6 ± 0.6 kcal/mol
reaction energy: 32.1 ± 0.6 kcal/mol

reactant: COC(C#N)/C=C\O
product: CO[C@@H]1C(=N)[C@H]1C=O
barrier: 57.0 ± 0.6 kcal/mol
reaction energy: 31.6 ± 0.6 kcal/mol